Computed reactions and their energies (gas phase, electronic energies; relative to separate molecules; products in contact; ±0.04 eV)

# C=CO.O=C(O)CCS(=O)(=O)Cl
  O=CCS(=O)(=[OH+])CCC(=O)O.[Cl-]   reaction energy 0.93 eV
  CC(O)OS(=O)(Cl)=CCC(=O)O   reaction energy 0.95 eV
  O=C(O)CC=S(=O)(Cl)OCCO   reaction energy 1.45 eV

---

# C=CO.O=S(=O)(Cl)Cc1ccncc1
  O=S(=O)(Cc1ccncc1)CC(O)Cl   reaction energy -0.90 eV
  C=COS(=O)(O)(Cl)Cc1ccncc1   reaction energy 1.59 eV
  O=S(Cl)(=Cc1ccncc1)OCCO   reaction energy 1.26 eV